Calculated reaction energies (gas phase, no zero-point energy; products apart; ±0.02 eV)

reactant: C=NOC1(N)CN1
product: C=NOC(=N)CN
reaction energy: -0.88 eV

reactant: C=NOC1(N)CN1
product: C=[NH+][O-].N=C1CN1
reaction energy: +1.57 eV

reactant: C=NOC1(N)CN1
product: C=NO.N=C1CN1
reaction energy: +1.10 eV

reactant: C=NOC1(N)CN1
product: C1NOC2(CN2)N1
reaction energy: +0.13 eV

reactant: C=NOC1(N)CN1
product: C=C(N)NCN=O
reaction energy: -0.08 eV

* * *

reactant: CC#COCCCl
product: C=CCl.CC=C=O
reaction energy: -0.56 eV

reactant: CC#COCCCl
product: C=COC#CC.Cl
reaction energy: +0.70 eV

reactant: CC#COCCCl
product: C=C[C]OCCCl
reaction energy: +1.22 eV